Easiest reactions found, calculated (gas phase, electronic energies; reactants and products apart; closed-shell steps only)

**C=C(F)C1=NN1.[C-]#[N+]C(=O)C=N**

| product | barrier (kcal/mol) | reaction energy (kcal/mol) |
|---|---|---|
| N=CC(=O)[N+]#CC/C(F)=C1/[N-]N1 | 20 ± 1 | 19 ± 2 |

**C=CN(C)C.COCCN**

| product | barrier (kcal/mol) | reaction energy (kcal/mol) |
|---|---|---|
| COCCNCCN(C)C | 61 ± 1 | -11 ± 1 |

**C#C[C@@]1(O)C[C@@H](C)O1**

| product | barrier (kcal/mol) | reaction energy (kcal/mol) |
|---|---|---|
| C#CC(=O)CC(C)O | 40 ± 1 | -15 ± 1 |
| C=C1OC(C)CC1=O | 55 ± 1 | -44 ± 1 |
| C#CC(=C)O.CC=O | 56 ± 1 | 10 ± 1 |
| C#CC(=O)O.C=CC | 57 ± 1 | -4 ± 1 |
| C=C1O[C@@]12C[C@@H](C)O2 | 74 ± 1 | 4 ± 1 |

**C/C(CN)=C(/Cl)N(C)C**

| product | barrier (kcal/mol) | reaction energy (kcal/mol) |
|---|---|---|
| C[C@@H]1[C@H](N)[C@@]1(Cl)N(C)C | 68 ± 1 | 5 ± 1 |
| CN(C)[C@@H](Cl)[C@]1(C)CN1 | 73 ± 1 | 10 ± 1 |
| C/N=C(\Cl)C(C)(C)CN | 87 ± 1 | -17 ± 1 |